Retro-[2+1] cycloaddition, calculated (electronic energies, gas phase; products apart; from a machine-learned potential)

(barrier, reaction energy; kJ/mol)
O=C(F)C1(CO)CC1=O | C=C(CO)C(=O)F.[C-]#[O+] | 68 ± 3 | -84 ± 3
C=C(Br)C1OC1=O | C=C(Br)C=O.[C-]#[O+] | 109 ± 2 | -61 ± 2
O=N[C@H]1O[C@@H]1CS | C#[N+][O-].O=CCS | 120 ± 9 | -7 ± 2
CONC1CC1=O | C=CNOC.[C-]#[O+] | 145 ± 2 | -88 ± 2
O=C1CN1[SiH3] | C=N[SiH3].[C-]#[O+] | 149 ± 1 | -25 ± 1
S=C1CN1 | C=N.[C-]#[S+] | 184 ± 1 | +104 ± 1